[4+2] cycloaddition, calculated (gas phase, no zero-point energy; relative to separate molecules)

barrier, reaction energy in kJ/mol
- C=C/C=C1\CS1.N#C/C=C/ON → N#C[C@H]1[C@H](ON)CC=C[C@]12CS2: 93 ± 4, -201 ± 4
- C#CC(C)=O.C1=CCC=C1 → C#C[C@]1(C)O[C@H]2C=C[C@@H]1C2: 93 ± 2, -31 ± 2
- C#CS.C=CC(=C)C → CC1=CCC(S)=CC1: 96 ± 2, -261 ± 2
- C#CBr.C=C/C=C/OC → COC1C=CCC(Br)=C1: 98 ± 3, -264 ± 3
- C#CCCl.c1ccoc1 → ClCC1=C[C@H]2C=C[C@@H]1O2: 106 ± 3, -67 ± 3
- C#CCC(=O)O.C=CC(=C)OC → COC1=CCC=C(CC(=O)O)C1: 108 ± 2, -259 ± 2
- C#CC(=O)O.Nc1ccccc1 → NC1=C[C@H]2C=C[C@@H]1C=C2C(=O)O: 133 ± 4, -61 ± 4
- C#Cc1ccco1.c1ccoc1 → C#C[C@]12C=C[C@H](O1)[C@@H]1C=CO[C@@H]12: 139 ± 2, +23 ± 2
- C#C[SiH3].Oc1ccccc1 → OC1=C[C@H]2C=C[C@@H]1C=C2[SiH3]: 156 ± 3, +1 ± 3
- C#CS.c1ccncc1 → SC1=CC2C=CN1C=C2: 188 ± 3, +27 ± 3